Calculated start, saddle point and product (gas phase, no zero-point energy; ±0.03 eV)

CC1OC2(CC2)N1C → C/C=[N+](\C)C1([O-])CC1 (ring opening)

19
reactant, positions in Å
C 0.090 1.374 -1.799
C -0.896 0.521 -1.043
O -0.619 -0.888 -1.188
C -0.274 -0.924 0.185
C 0.968 -1.571 0.692
C -0.423 -2.126 1.024
N -0.752 0.423 0.425
C 0.125 1.343 1.118
H -0.060 1.220 -2.866
H -0.067 2.431 -1.579
H 1.112 1.101 -1.548
H -1.920 0.742 -1.343
H 1.516 -1.089 1.488
H 1.563 -2.118 -0.023
H -0.726 -3.036 0.529
H -0.788 -1.992 2.032
H 0.162 1.068 2.170
H -0.292 2.347 1.058
H 1.150 1.361 0.731

19
transition state, 1.56 eV above the reactant
C -0.378 1.952 -1.675
C -0.792 0.689 -1.012
O -0.295 -1.298 -1.327
C -0.144 -1.110 0.006
C 0.901 -1.804 0.841
C -0.579 -2.113 1.029
N -0.324 0.331 0.185
C 0.609 1.130 0.943
H -0.555 1.861 -2.743
H -0.991 2.780 -1.308
H 0.668 2.186 -1.500
H -1.688 0.209 -1.362
H 1.418 -1.308 1.650
H 1.486 -2.517 0.279
H -0.960 -3.050 0.655
H -1.034 -1.750 1.940
H 0.571 0.816 1.983
H 0.322 2.177 0.897
H 1.632 1.008 0.580

19
product, 0.48 eV relative to the reactant
C -0.420 2.239 -1.494
C -0.454 0.772 -1.256
O -0.579 -1.778 -1.317
C -0.169 -1.342 -0.194
C 0.920 -1.956 0.670
C -0.522 -1.923 1.164
N -0.087 0.213 -0.164
C 0.430 0.973 0.964
H -0.633 2.452 -2.537
H -1.169 2.747 -0.884
H 0.553 2.661 -1.242
H -0.782 0.034 -1.988
H 1.642 -1.347 1.197
H 1.296 -2.892 0.288
H -1.091 -2.837 1.090
H -0.754 -1.309 2.023
H 0.276 0.412 1.877
H -0.082 1.928 1.040
H 1.497 1.146 0.829

Bond lengths, start to saddle to product (Å; atoms in order): C2–O3 1.44, 2.07, 2.55